Calculated reactions (electronic energies, gas phase; products apart; closed-shell steps only; machine-learned potential)

CC[C@@H](C)S[C@H:1]1[CH2:2][NH:3]1>>CCC(C)S[CH2:1][CH:2]=[NH:3]
broken C1–N3, C2–H4; formed C1–H4
barrier 234 ± 9 kJ/mol   reaction energy -65 ± 2 kJ/mol

C[CH2:1][C@@H:2](C)[S:3][C@@H:4]1N[CH2:5]1>>C/[CH:1]=[CH:2]/C.N([CH:4]=[S:3])[CH3:5]
broken C1–H6, C2–S3, C4–C5; formed C5–H6
barrier 304 ± 2 kJ/mol   reaction energy -12 ± 2 kJ/mol


C[C@@H]1CCCC[C@:1]1([CH3:2])[NH2:3]>>CC1CCCC[C:1]1=[NH:3].[CH4:2]
broken C1–C2, N3–H4; formed C2–H4
barrier 355 ± 9 kJ/mol   reaction energy 54 ± 3 kJ/mol

C[C@@H:1]1CCCC[C@:2]1(C)[NH2:3]>>C[CH2:1]CCCC[C:2](C)=[NH:3]
broken C1–C2, N3–H4; formed C1–H4
barrier 407 ± 3 kJ/mol   reaction energy 63 ± 3 kJ/mol

C[C@@H]1CC[CH2:1][CH2:2][C@:3]1(C)[NH2:4]>>CC(CC[CH:1]=[CH2:2])[C-:3](C)[NH3+:4]
broken C1–H5, C2–C3; formed N4–H5
barrier 423 ± 3 kJ/mol   reaction energy 376 ± 3 kJ/mol

C[C@@H:1]1CCCC[C@@:2]1(N)[CH3:3]>>C[CH2:1]CCCC[C:2](N)=[CH2:3]
broken C1–C2, C3–H4; formed C1–H4
barrier 440 ± 3 kJ/mol   reaction energy 79 ± 3 kJ/mol

C[C@@H]1CCC[CH2:1][C@:2]1(C)[NH2:3]>>C[C@@H]1CCC[C@H:1]([NH2:3])[C@@H:2]1C
broken C1–H4, C2–N3; formed C1–N3, C2–H4
barrier 471 ± 3 kJ/mol   reaction energy 9 ± 3 kJ/mol


C[NH:1]C1=[N:2]COC1>>C/[N:1]=C1\COC[NH:2]1
broken N1–H3; formed N2–H3
barrier 239 ± 2 kJ/mol   reaction energy 31 ± 2 kJ/mol

CN[C:1]1=N[CH2:2][O:3][CH2:4]1>>CN[CH:1](N=[CH2:2])[CH:4]=[O:3]
broken C2–O3, C4–H5; formed C1–H5
barrier 264 ± 2 kJ/mol   reaction energy 83 ± 2 kJ/mol

C1OC[N:3]=C1[NH:2][CH3:1]>>C1OC[N:3]([CH3:1])C1=[NH:2]
broken C1–N2; formed C1–N3
barrier 346 ± 2 kJ/mol   reaction energy 12 ± 2 kJ/mol

CNC1=N[CH2:1][O:2][CH2:3]1>>CN/C(N=[CH2:1])=[CH:3]/[OH:2]
broken C1–O2, C3–H4; formed O2–H4
barrier 363 ± 2 kJ/mol   reaction energy 78 ± 2 kJ/mol

C[NH:1][C:2]1=NCO[CH2:3]1>>C[N:1]=[C:2]=NCO[CH3:3]
broken N1–H4, C2–C3; formed C3–H4
barrier 403 ± 2 kJ/mol   reaction energy 98 ± 2 kJ/mol


CN(/C=C\N)C[CH2:1][CH2:2][SH:3]>>CN(/C=C\N)C[CH:1]=[CH2:2].[SH2:3]
broken C1–H4, C2–S3; formed S3–H4
barrier 332 ± 3 kJ/mol   reaction energy 94 ± 3 kJ/mol